Easiest reactions found, calculated (electronic energies, gas phase; reactants and products apart; ±0.6 kcal/mol)

N#C/C(F)=C\S

| product | barrier (kcal/mol) | reaction energy (kcal/mol) | kind |
|---|---|---|---|
| N=C=C(F)C=S | 40 | 24 | [1,5] hydrogen shift |
| N#CC(F)C=S | 62 | 6 | [1,3] hydrogen shift |


C[BH2-]N(C#[S+])CNC(C)=O

| product | barrier (kcal/mol) | reaction energy (kcal/mol) | kind |
|---|---|---|---|
| CBN(C=S)CNC(C)=O | 13 | -38 | [1,3] hydrogen shift |


CC1(Cl)[BH-]2CCC[S+]21

| product | barrier (kcal/mol) | reaction energy (kcal/mol) | kind |
|---|---|---|---|
| CC(Cl)B1CCCS1 | 31 | -26 |  |
| C=C(Cl)[BH-]1CCC[SH+]1 | 47 | 11 |  |
| C=C1[BH-]2CCC[S+]21.Cl | 63 | 24 | loss of hydrogen chloride |
| CC12CCC[S+]1[BH-]2Cl | 66 | -28 |  |


C#C/C(Br)=C\C.N=C1OC1=C=O

| product | barrier (kcal/mol) | reaction energy (kcal/mol) | kind |
|---|---|---|---|
| C#C[C@]1(Br)[C@H](C)[C@@]12C(=N)OC2=O | 5 | -73 |  |
| C/C=C(/Br)C1=CNC(=C=O)C1=O | 29 | -106 |  |